[4+2] cycloaddition: 6 computed examples (gas phase, electronic energies; relative to separate molecules; closed-shell steps only; ±0.04 eV)

barrier, reaction energy in eV
C=CCC(=N)O.C=Cc1nosc1=O → N=C(O)CC1CC=C2C(=O)SON2C1: 1.15, -0.96
CC(S)C=C=O.N#CC(=O)CS → C[C@H](S)[C@H]1OC(CS)=C=NC1=O: 1.98, 0.90
BrC1C=CC1.C=C=NC=O → C=C1N=CO[C@@H]2[C@H]1C[C@H]2Br: 0.87, -2.04
C=C1CPC1=S.Cc1c[nH]cn1 → C[C@]12CC3=C(PC3)S[C@H]1NC=N2: 0.63, -0.92
O=C1C=CSC1.S=C(S)C1CC1 → S[C@]1(C2CC2)SOC2=C[C@H]1SC2: 2.90, 2.70
CC#C/C=C\O.Cc1cc(S)co1 → CC1=C=C[C@H](O)[C@]2(C)OC=C(S)[C@H]12: 1.85, 0.02